Lowest calculated barriers found (gas phase, electronic energies; products apart; closed-shell steps only)

Reactions of C=C(Br)C(C)(F)CO
- C/C(F)=C(\C)Br.C=O: activation energy 2.08 ± 0.02 eV, reaction energy +0.90 ± 0.03 eV
- C=C(Br)C(=C)CO.F: activation energy 2.42 ± 0.03 eV, reaction energy +0.66 ± 0.02 eV
- Br.C#CC(C)(F)CO: activation energy 3.11 ± 0.02 eV, reaction energy +1.50 ± 0.03 eV
- C[C@@]1(Br)OC[C@]1(C)F: activation energy 3.16 ± 0.02 eV, reaction energy +0.13 ± 0.02 eV
- C=C(Br)C(C)F.C=O: activation energy 4.25 ± 0.02 eV, reaction energy +0.96 ± 0.02 eV


Reactions of C=C(OC)[C@H]1CC[C@]1(F)Cl
- C=CC(F)(Cl)/C=C(\C)OC: activation energy 2.75 ± 0.09 eV, reaction energy +0.02 ± 0.03 eV